Loss of propene, calculated barrier and reaction energy (gas phase, electronic energies; products apart; closed-shell steps only; ±0.6 kcal/mol)

barrier, reaction energy in kcal/mol
CCCOC(Cl)OCN>>C=CC.NCOC(O)Cl  70.0  16.5
CCCOC(O)SC>>C=CC.CSC(O)O  70.4  16.1
C=C1CCCC1(CO)C(C)C>>C=C1CCCC1CO.C=CC  106.9  24.9
CCCC(O)C(=N)Br>>C=CC.N/C(Br)=C/O  64.1  34.3
CCCNC(N)CC>>C=CC.CCC(N)N  76.3  17.3
C=C=C(NC)OCCC>>C=CC.C=CC(=O)NC  37.6  -26.5